Isomers by computed energy, kJ/mol (gas phase, electronic energies; best shapes found)

isomer,energy
C[C@](N)(O)[C@]1(C)NC1=O,0
C[C@@](N)(O)[C@]1(C)NC1=O,2 ± 3
C/C(=C1\NO1)C(C)(N)O,205 ± 3

isomer,energy
COC1(Cl)NC=NO1,0
CO/C(Cl)=N\C=N/O,58 ± 3
COC1(Cl)N[C]NO1,116 ± 2

isomer,energy
CC(=S)NCC(C)(C)O,0
CC(=S)NCC(C)CO,24 ± 3
C=C(S)NCC(C)CO,110 ± 3
C[C@@H]1C[NH2+][C@](C)([S-])OC1,113 ± 3
C[C@@H]1CN[C@H](C)SOC1,116 ± 3
C=C([S-])[NH2+]CC(C)CO,182 ± 3

isomer,energy
CC(CN)C(=O)O,0
CC(O)(C=O)CN,86 ± 2
C/C(=C/N)C(O)O,99 ± 2
C/C(=C\N)C(O)O,100 ± 2
C=C(CN)C(O)O,113 ± 2
C[C@@]1(CN)O[C@@H]1O,164 ± 2

isomer,energy
C=NC(C#CC(=C)N)CC,0
C=C1C#CC(CC)NCN1,48 ± 3
C=N[C@@H]1C(=C=C(C)N)[C@H]1C,69 ± 3

isomer,energy
C=NC(OC#CC)=C(C)C,0
C=NC1=[O+][C-]=C(C)C1(C)C,108 ± 9
C=C=[C-]/[O+]=C(/N=C)C(C)C,177 ± 9

isomer,energy
CC1=PCC=CN1C,0
C=C1N(C)CC2CP12,13 ± 2
C=C1P=CCCN1C,27 ± 2
CN1CC2CCC1=P2,251 ± 9

isomer,energy
CC1C=CCCB1S,0
CC1C=CCCBS1,43 ± 2
CC12C=CCC[BH-]1[SH+]2,102 ± 2

isomer,energy
O/C=C/C[NH+]1[BH2-]C1,0
BCNCCC=O,29 ± 2
BCNC/C=C/O,63 ± 2
[BH3-]/C=[NH+]\C/C=C/O,74 ± 2

isomer,energy
CCC[C@@]1(S)CSC[C@H]1CO,0
C[C@@H]1C[C@@H](CO)[C@@](S)(CS)C1,6 ± 3
CCC[C@@]1(S)CS[C@@]1(C)CO,47 ± 3
C=C(CO)C(S)(CS)CCC,77 ± 3